Isomers, calculated energies in kcal/mol (electronic energies, gas phase; best shapes found; from a machine-learned potential, ±0.7 kcal/mol)

| isomer | energy |
|---|---|
| CC(=O)N(C(=O)O)P(C)C | 0.0 |
| CP(C)N1C(=O)OCC1O | 5.8 |
| CP(C)N(CC=O)C(=O)O | 11.5 |
| CP(C)N(C(=O)O)C1CO1 | 31.9 |
| CP(C)/N=C(\O)OCC=O | 33.1 |

| isomer | energy |
|---|---|
| CC(=O)CC(=O)CBr | 0.0 |
| CC(=O)/C=C(/O)CBr | 4.8 |
| CC(=O)C/C(O)=C\Br | 8.9 |
| C=C(O)CC(=O)CBr | 10.5 |
| C=C1CC(O)(CBr)O1 | 22.6 |
| CC1(O)C/C(=C\Br)O1 | 23.0 |

| isomer | energy |
|---|---|
| CC(=C/O)/C(=N\O)C(O)Cl | 0.0 |
| C/C(C=O)=C(/NO)C(O)Cl | 3.7 |
| C/C(CO)=C(/N=O)C(O)Cl | 23.2 |

| isomer | energy |
|---|---|
| C[C@@]12N[C@@H](CC=C1F)CO2 | 0.0 |
| C=C(N)C/C=C(/F)C(C)=O | 8.6 |
| C=C1OCC(N)CC=C1F | 16.7 |
| N[C@@H]1C=C[C@]2(F)C[C@@H]2OC1 | 29.4 |
| C=CC(F)C(=C)OCC=N | 33.7 |
| FC1=C2CNC(CC1)CO2 | 35.7 |
| C=CC(F)C(=C)O/C=C/N | 36.2 |
| C=C([OH+][CH2-])/C(F)=C\CC=N | 108.6 |